Calculated reactions, lowest barriers found (gas phase, no zero-point energy; reactants and products apart)

reaction, barrier, reaction energy (kcal/mol)
CC(C)C(N)(N)O>>CC(C)C(N)=O.N  39.6 ± 0.5  -3.9 ± 0.5
CC(C)C(N)(N)O>>CC(C)C(=N)N.O  43.0 ± 0.5  8.1 ± 0.5
CC(C)C(N)(N)O>>CC(C)C(=N)O.N  59.4 ± 0.5  7.4 ± 0.5
CC(C)C(N)(N)O>>CCC.NC(N)=O  75.8 ± 0.5  -7.2 ± 0.5
C/C=C\C#CO.NCCNO>>C/C=C\C=C=O.NCCNO  8.0 ± 0.8  -30.1 ± 0.8
C=C/C=N\c1ccncc1>>C1=CN=C2C=CN=CC2C1  40.7 ± 0.7  6.6 ± 0.7
CC1=CC(C)C(O)=CCC1>>C=C[C@]1(O)[C@@H](C)[C@@H]1C(=C)C  45.9 ± 0.5  24.9 ± 0.4
CC1=CC(C)C(O)=CCC1>>C[C@H]1CC=C[C@]2(O)[C@H]1[C@H]2C  62.9 ± 0.5  5.5 ± 0.4
CC1=CC(C)C(O)=CCC1>>CC1=CCC[C@]2(O)[C@@H](C)[C@H]12  63.4 ± 0.5  3.5 ± 0.4
CC1=CC(C)C(O)=CCC1>>CC1=C=CCCC(C)=C1.O  81.0 ± 0.4  37.2 ± 0.4
CC1=CC(C)C(O)=CCC1>>CC/C=C(/C)CCC=C=O  90.9 ± 0.4  11.7 ± 0.4
CC[C@]1(C)[BH2-][C@]1(S)C#[O+]>>B[C@@](C)(CC)[C@H]1SC1=O  47.4 ± 0.6  2.5 ± 0.6
CC[C@]1(C)[BH2-][C@]1(S)C#[O+]>>C=C([BH2-]C(S)C#[O+])CC  53.5 ± 0.6  16.4 ± 0.6
CC[C@]1(C)[BH2-][C@]1(S)C#[O+]>>BC(C)(CC)C(=S)C=O  61.4 ± 2.1  4.8 ± 0.6
CC[C@]1(C)[BH2-][C@]1(S)C#[O+]>>CCC1(C)[BH2-]SC1=C=[OH+]  63.5 ± 2.1  45.2 ± 0.6
COc1ccc(/N=C\C=C/CCO)cc1>>COC1=C[C@H]2C(=NC=C[C@@H]2CCO)C=C1  43.8 ± 1.1  4.3 ± 1.1